Isomers, calculated energies in kcal/mol (gas phase, electronic energies; best shapes found; ±0.7 kcal/mol)

C#CN[SiH](F)C(=C)C(=N)N  0.0
C=C=N[SiH](F)C1=C(N)NC1  3.3
C#CN[Si@H](F)[C@@H]1CN=C1N  12.4
C#CN[SiH](F)C1=C(N)NC1  18.0
C#C[N-][Si@H](F)[C@@H]1C[NH+]=C1N  24.5
C#C[N-][Si@H](F)[C@H]1C[NH+]=C1N  25.3
C#CN/[Si](F)=C(/C)C(=N)N  26.5
C#CN[SiH](F)C1=C([NH-])[NH2+]C1  43.9

CC1(O)CCOSC1  0.0
CC1(CS)CCOO1  47.5
C=CC(C)(CS)OO  62.0
C/C(=C\S)CCOO  62.9